Calculated reactions, lowest barriers found (gas phase, no zero-point energy; products apart)

# COC(F)N1CCO1

| product | barrier (kJ/mol) | reaction energy (kJ/mol) |
|---|---|---|
| C=NC(F)OC.C=O | 159 ± 9 | -98 ± 2 |
| COC1(F)NCCO1 | 282 ± 2 | -267 ± 2 |
| COC(F)/N=C\CO | 413 ± 2 | -181 ± 2 |